Computed reactions, easiest found (electronic energies, gas phase; products apart; closed-shell steps only; from a machine-learned potential, ±0.5 kcal/mol)

product, barrier, reaction energy (kcal/mol)

C=C[C@H](CC(=O)O)C[C@@H](O)C=C
C=C[C@H]1C[C@@H](CC(=O)O)[C@H](C)O1	56.5	-13.1
C=C[C@H]1C[C@@H](CC(=O)O)CCO1	69.2	-13.7
C=C/C=C/C(C=C)CC(=O)O.O	70.1	+10.1
C=C[C@H](C)C[C@@H](O)C=C.O=C=O	75.5	-3.8
C=C[C@H](C=C(O)O)C[C@@H](O)C=C	79.9	+22.8

C=C[C@H](CC)C[C@@H](C)C=C
C=C.C=CC(C)C/C=C\C	62.0	+25.3

CCC(Br)COC
Br.CC/C=C\OC	52.7	+20.0
Br.C/C=C/COC	53.8	+21.8
CCC(CBr)OC	53.9	+0.6
Br.C/C=C\COC	55.6	+23.3
COCCC(C)Br	63.0	-1.6
Br.CCC1COC1	78.8	+22.8